Computed reactions and barriers (gas phase, electronic energies; relative to separate molecules; ±0.8 kcal/mol)

C[C:1]#C[N:2](C)P.P[C:3]1=[CH:4]CO1 → C[C:1]1=[C-][N+:2](C)(P)[CH:4]2CO[C:3]12P ([3+2] cycloaddition): formed C1-C3, N2-C4; ΔE -3 kcal/mol, Ea = 27 kcal/mol

C1OC([PH2:3])=[CH:4]1.CN(P)[C:2]#[C:1]C → CN(P)/[C:2](=[CH:1]\C)[CH:4]1COC1=[PH:3] (addition): broken P3-H5; formed C1-H5, C2-C4; ΔE -49 kcal/mol, Ea = 28 kcal/mol

C1=C([PH2:3])OC1.CN(P)[C:2]#[C:1]C → CN(P)/[C:2](=[CH:1]\C)[PH:3]C1=CCO1 (addition): broken P3-H4; formed C1-H4, C2-P3; ΔE -41 kcal/mol, Ea = 38 kcal/mol